Calculated reaction path (gas phase, electronic energies; ±0.5 kcal/mol)

COC[C@H]1N[C@@H]1C → COCC1[NH2+][C-]1C ([1,2] hydrogen shift)

Reactant (Å):
C 3.21 -0.45 0.05
O 1.97 -0.09 0.60
C 0.91 -0.37 -0.29
C -0.37 0.06 0.34
N -0.76 1.46 0.11
C -1.55 0.37 -0.48
C -2.94 0.09 0.02
H 3.40 0.09 -0.89
H 3.26 -1.52 -0.16
H 3.98 -0.19 0.77
H 0.88 -1.44 -0.52
H 1.05 0.18 -1.23
H -0.55 -0.35 1.33
H -1.24 1.82 0.93
H -1.43 0.31 -1.56
H -3.65 0.81 -0.38
H -3.27 -0.90 -0.26
H -2.97 0.16 1.11

Transition state (Å), 64.2 kcal/mol above it:
C 3.19 -0.42 0.07
O 1.91 -0.07 0.56
C 0.90 -0.42 -0.34
C -0.42 0.04 0.20
N -0.71 1.47 -0.04
C -1.61 0.03 -0.67
C -2.91 -0.08 0.07
H 3.40 0.11 -0.86
H 3.26 -1.49 -0.10
H 3.92 -0.13 0.82
H 0.87 -1.51 -0.49
H 1.06 0.05 -1.32
H -0.56 -0.22 1.25
H -1.34 1.83 0.67
H -1.24 1.30 -1.08
H -3.69 0.54 -0.36
H -3.24 -1.12 -0.03
H -2.84 0.14 1.15

Product (Å), at 50.2 kcal/mol:
C 3.14 -0.28 -0.10
O 1.88 0.07 0.41
C 0.84 -0.51 -0.36
C -0.48 -0.13 0.23
N -0.92 1.26 -0.04
C -1.67 0.02 -0.64
C -2.96 -0.13 0.12
H 3.27 0.06 -1.13
H 3.29 -1.37 -0.07
H 3.89 0.19 0.53
H 0.92 -1.60 -0.36
H 0.88 -0.17 -1.40
H -0.58 -0.36 1.29
H -1.29 1.75 0.76
H -0.36 1.82 -0.66
H -3.76 0.46 -0.33
H -3.26 -1.18 0.07
H -2.89 0.14 1.19

Changing bonds at start, saddle and product (Å; atoms numbered as listed): C6-H15 1.08, 1.38, 2.22; N5-H15 2.13, 1.18, 1.01


COC1(C)CC=NN1 → CO.Cc1ccn[nH]1 (loss of methanol)

Reactant (Å):
C -1.15 -0.78 -1.72
O -1.01 0.21 -0.72
C 0.19 0.13 0.07
C 1.43 0.22 -0.79
C 0.02 1.24 1.11
C -0.65 0.47 2.21
N -0.55 -0.80 2.08
N 0.22 -1.04 0.93
H -0.42 -0.66 -2.52
H -1.08 -1.79 -1.32
H -2.15 -0.65 -2.13
H 2.31 0.29 -0.16
H 1.54 -0.66 -1.42
H 1.38 1.10 -1.44
H -0.57 2.06 0.71
H 0.99 1.62 1.44
H -1.16 0.89 3.07
H -0.06 -1.91 0.51

Transition state (Å), 48.1 kcal/mol above it:
C -1.66 -0.10 -1.94
O -0.84 0.40 -0.93
C 0.72 -0.10 0.43
C 1.81 -0.08 -0.57
C 0.12 1.01 1.17
C -0.57 0.30 2.25
N -0.49 -0.99 2.15
N 0.36 -1.20 1.08
H -1.24 0.05 -2.94
H -1.83 -1.18 -1.82
H -2.64 0.38 -1.93
H 2.78 -0.06 -0.06
H 1.77 -0.96 -1.21
H 1.71 0.80 -1.20
H -0.71 1.17 0.30
H 0.67 1.92 1.34
H -1.17 0.74 3.03
H 0.49 -2.15 0.76

Product (Å), at -12.8 kcal/mol:
C -2.51 -0.13 -1.36
O -1.18 0.17 -1.75
C 1.24 0.00 0.50
C 2.51 0.07 -0.26
C 0.47 0.98 1.10
C -0.60 0.29 1.71
N -0.52 -1.02 1.50
N 0.60 -1.16 0.77
H -3.07 -0.37 -2.26
H -2.55 -0.98 -0.67
H -3.00 0.73 -0.88
H 3.35 -0.22 0.36
H 2.48 -0.59 -1.13
H 2.68 1.08 -0.62
H -0.71 0.46 -0.96
H 0.67 2.04 1.11
H -1.42 0.69 2.28
H 0.86 -2.08 0.45

Changing bonds at start, saddle and product (Å; atoms numbered as listed): O2-C3 1.43, 2.13, 3.31; C5-H15 1.09, 1.21, 2.44; O2-H15 2.38, 1.46, 0.96


O[C@@H]1C[C@@H]1C[SiH3] → C=C(CO)C[SiH3]

Reactant (Å):
O 2.27 -0.19 0.88
C 1.10 -0.94 1.06
C 0.39 -1.47 -0.14
C -0.17 -0.29 0.62
C -0.16 1.08 -0.02
Si -1.60 1.30 -1.20
H 2.97 -0.80 0.64
H 1.07 -1.52 1.97
H -0.11 -2.43 -0.08
H 0.84 -1.25 -1.10
H -1.03 -0.50 1.24
H 0.78 1.23 -0.56
H -0.20 1.85 0.75
H -1.52 0.31 -2.30
H -2.88 1.08 -0.47
H -1.62 2.66 -1.77

Transition state (Å), 69.3 kcal/mol above it:
O 2.28 0.48 1.28
C 1.34 -0.51 1.22
C -0.00 -1.64 -0.55
C 0.33 -0.47 0.19
C -0.01 0.91 -0.38
Si -1.70 1.04 -1.16
H 2.72 0.45 2.13
H 1.54 -1.45 1.73
H -1.01 -1.75 -0.94
H 0.57 -2.55 -0.40
H -0.26 -0.52 1.22
H 0.75 1.17 -1.12
H 0.07 1.66 0.41
H -1.82 0.24 -2.40
H -2.73 0.59 -0.20
H -1.96 2.46 -1.50

Product (Å), at -6.1 kcal/mol:
O 2.25 0.35 1.17
C 1.14 -0.52 1.32
C 0.03 -1.60 -0.59
C 0.33 -0.48 0.06
C -0.10 0.90 -0.39
Si -1.80 0.99 -1.19
H 2.70 0.42 2.01
H 1.47 -1.55 1.51
H -0.58 -1.61 -1.48
H 0.40 -2.56 -0.24
H 0.52 -0.19 2.16
H 0.64 1.31 -1.07
H -0.11 1.57 0.47
H -1.87 0.19 -2.43
H -2.82 0.49 -0.25
H -2.10 2.40 -1.53

Bond lengths, start to saddle to product (Å; atoms in order): C2-C3 1.50, 2.50, 2.46; C4-H11 1.08, 1.19, 2.12; C2-H11 2.18, 1.60, 1.10